Dissociation, calculated reaction energy and barrier (electronic energies, gas phase; products in contact; closed-shell steps only)

reaction energy, barrier in eV
CN[C@@]1(Cl)CC[C@](C)(F)N1 → CNC1=[NH+]C(C)(F)CC1.[Cl-]: -0.50 ± 0.03, 0.28 ± 0.03
[CH-]=C=CCSO → C#CC=C.O[S-]: 0.00 ± 0.02, 0.25 ± 0.02
O=S([O-])CCCO → O=S=O.[CH2-]CCO: 2.00 ± 0.09, 2.17 ± 0.09
C=N[C@@](C)(F)[C@@H](Br)NCC → C=NC(C)(F)/C=[NH+]/CC.[Br-]: 0.55 ± 0.03, 0.92 ± 0.03
C[C@@H](N)[C@@](Br)(/C=C/N)ON → CC(N)/C(Br)=C/C=[NH2+].N[O-]: 1.84 ± 0.09, 2.53 ± 0.09
O=S([O-])COC(F)(F)F → C=S(=O)=O.[O-]C(F)(F)F: 0.51 ± 0.03, 1.07 ± 0.03